Computed reactant, transition state and product (electronic energies, gas phase; ±0.6 kcal/mol)

N=CC[C@H]1CNC[C@@H]1N → N=CC[C-]1C[NH2+]CC1N (hydrogen shift)

Reactant (Å):
N 0.8 -1.8 -2.9
C 1.2 -0.8 -2.2
C 1.1 -0.9 -0.7
C 0.1 0.2 -0.2
C -1.3 -0.0 -0.5
N -2.0 0.9 0.4
C -1.3 0.9 1.6
C 0.1 0.3 1.4
N 1.1 1.0 2.0
H 1.0 -1.6 -3.9
H 1.6 0.1 -2.6
H 0.8 -1.8 -0.4
H 2.1 -0.7 -0.3
H 0.4 1.2 -0.5
H -1.5 0.2 -1.6
H -1.6 -1.1 -0.3
H -3.0 0.7 0.5
H -1.2 1.9 2.0
H -1.8 0.3 2.4
H 0.1 -0.7 1.8
H 2.0 0.6 1.9
H 1.2 2.0 1.7

Transition state (Å), 69.6 kcal/mol above it:
N 0.8 -1.5 -3.0
C 1.3 -0.6 -2.2
C 1.2 -0.8 -0.7
C 0.2 0.0 -0.1
C -1.3 -0.3 -0.4
N -1.8 0.9 0.3
C -1.2 0.8 1.7
C 0.2 0.2 1.4
N 1.2 1.0 2.0
H 0.9 -1.2 -4.0
H 1.6 0.3 -2.6
H 1.1 -1.9 -0.5
H 2.2 -0.5 -0.3
H -0.8 1.4 -0.2
H -1.6 -0.3 -1.5
H -1.7 -1.2 0.1
H -2.7 1.2 0.2
H -1.2 1.8 2.1
H -1.9 0.1 2.2
H 0.2 -0.8 1.9
H 2.0 0.4 2.1
H 1.5 1.7 1.3

Product (Å), at 62.0 kcal/mol:
N 0.7 -1.4 -3.0
C 1.3 -0.7 -2.2
C 1.2 -0.9 -0.7
C 0.2 0.1 -0.1
C -1.2 -0.2 -0.5
N -1.9 0.9 0.3
C -1.2 0.9 1.6
C 0.2 0.2 1.4
N 1.3 1.0 2.0
H 0.8 -1.1 -4.0
H 1.9 0.2 -2.5
H 1.0 -2.0 -0.5
H 2.2 -0.7 -0.3
H -1.6 1.7 -0.2
H -1.5 -0.2 -1.5
H -1.6 -1.2 -0.0
H -2.9 0.8 0.3
H -1.1 1.9 2.0
H -1.8 0.3 2.3
H 0.2 -0.8 1.9
H 2.0 0.3 2.3
H 1.7 1.6 1.3

Changing bonds at start, saddle and product (Å; atoms numbered as listed): C4-H14 1.10, 1.67, 2.44; N6-H14 2.60, 1.18, 1.02


CC(C)(O)C(C)(Br)N=O → C/C(Br)=N/O.CC(C)=O (loss of acetone)

Reactant (Å):
C 0.8 -1.1 -1.2
C -0.3 -0.2 -0.6
C -0.1 1.2 -1.1
O -1.5 -0.7 -1.1
C -0.3 -0.3 1.0
C 1.0 0.3 1.6
Br -0.5 -2.1 1.6
N -1.4 0.6 1.4
O -2.2 0.1 2.1
H 0.6 -2.2 -1.0
H 1.8 -0.8 -0.9
H 0.7 -1.0 -2.3
H 0.9 1.6 -0.8
H -0.1 1.2 -2.1
H -0.8 1.9 -0.6
H -2.2 -0.0 -0.9
H 0.9 0.1 2.7
H 1.9 -0.3 1.3
H 1.1 1.3 1.4

Transition state (Å), 24.2 kcal/mol above it:
C 0.7 -1.0 -1.3
C -0.4 -0.2 -0.9
C -0.3 1.3 -1.2
O -1.6 -0.7 -0.9
C -0.2 -0.3 1.4
C 1.2 0.1 1.7
Br -0.5 -2.2 1.7
N -1.1 0.6 1.4
O -2.3 0.2 1.2
H 0.6 -2.0 -0.9
H 1.7 -0.6 -1.0
H 0.6 -1.1 -2.4
H 0.6 1.7 -0.7
H -0.3 1.4 -2.2
H -1.2 1.9 -0.8
H -2.2 -0.3 -0.2
H 1.4 -0.0 2.8
H 2.0 -0.5 1.2
H 1.3 1.2 1.5

Product (Å), at -17.3 kcal/mol:
C 0.2 -0.3 -2.0
C -0.9 0.7 -1.6
C -0.7 2.1 -2.1
O -1.9 0.4 -1.0
C 0.3 -1.3 2.3
C 1.6 -0.6 2.9
Br -0.3 -2.8 3.3
N -0.3 -0.8 1.3
O -1.4 -1.5 0.9
H -0.1 -1.3 -1.6
H 1.1 0.0 -1.5
H 0.3 -0.3 -3.1
H 0.1 2.6 -1.4
H -0.3 2.2 -3.1
H -1.6 2.7 -2.0
H -1.7 -0.9 0.2
H 1.4 -0.4 3.9
H 2.4 -1.3 2.8
H 1.8 0.2 2.3

Changing bonds at start, saddle and product (Å; atoms numbered as listed): C2-C5 1.56, 2.25, 4.60; O4-H16 0.96, 1.04, 1.80; O9-H16 3.02, 1.50, 0.97


O[C@@]12N[C@@H]1CC(=S)O2 → O=C(S)CC1N=C1O

Reactant (Å):
O -1.8 0.4 -1.5
C -0.6 0.3 -0.8
N 0.2 1.4 -0.5
C -0.5 0.7 0.6
C 0.4 -0.4 1.2
C 0.7 -1.3 0.1
S 1.8 -2.5 0.1
O 0.1 -0.9 -1.0
H -1.5 0.9 -2.3
H 1.2 1.2 -0.6
H -1.2 1.2 1.2
H 1.3 -0.1 1.7
H -0.2 -1.0 2.0

Transition state (Å), 40.7 kcal/mol above it:
O -1.7 0.6 -1.6
C -0.7 0.7 -0.7
N 0.5 1.2 -0.6
C -0.3 0.8 0.7
C 0.1 -0.6 1.3
C 0.6 -1.3 0.1
S 2.2 -1.3 -0.2
O -0.3 -1.6 -0.7
H -1.3 0.6 -2.5
H 1.4 0.6 -0.8
H -0.6 1.6 1.3
H 0.8 -0.4 2.1
H -0.8 -1.0 1.7

Product (Å), at 10.9 kcal/mol:
O -1.6 1.0 -1.7
C -0.7 1.1 -0.8
N 0.4 1.5 -0.5
C -0.5 0.8 0.6
C -0.0 -0.5 1.1
C 0.4 -1.5 0.1
S 2.0 -1.4 -0.7
O -0.4 -2.4 -0.3
H -1.2 1.3 -2.5
H 2.3 -0.2 -0.1
H -0.8 1.5 1.4
H 0.8 -0.4 1.8
H -0.9 -1.0 1.7

Bond lengths, start to saddle to product (Å; atoms in order): C2-O8 1.43, 2.31, 3.53; N3-H10 1.02, 1.07, 2.61; S7-H10 3.87, 2.13, 1.34